Computed reactions, easiest found (electronic energies, gas phase; reactants and products apart; closed-shell steps only)

reaction, reaction energy, barrier (kcal/mol)
CC[C@@H]([C@@H](C)Cl)[C@@]1(C)CN1 >> C/C=C(/CC)C1(C)CN1.Cl  +20 ± 1  52 ± 1
CC[C@@H]([C@@H](C)Cl)[C@@]1(C)CN1 >> CC[C@H](/C(C)=N/C)[C@@H](C)Cl  -11 ± 1  68 ± 1
CC[C@@H]([C@@H](C)Cl)[C@@]1(C)CN1 >> CC[C@@H]([C@@H](C)Cl)[C@@]1(C)[CH-][NH2+]1  +54 ± 1  80 ± 1
CC[C@@H]([C@@H](C)Cl)[C@@]1(C)CN1 >> CC1=NC1.CCCC(C)Cl  +27 ± 1  106 ± 1
FC(=S)/N=C1\CCO1 >> F/C(S)=N/C1=CCO1  +19 ± 1  33 ± 1
FC(=S)/N=C1\CCO1 >> C=CC(=O)/N=C(/F)S  -12 ± 1  47 ± 1
FC(=S)/N=C1\CCO1 >> C=C.O=C=NC(F)=S  +5 ± 1  48 ± 1
FC(=S)/N=C1\CCO1 >> FC1=N[C@@H]2OC[C@@H]2S1  -1 ± 1  74 ± 1
FC(=S)/N=C1\CCO1 >> FC(=S)NC1=CCO1  +12 ± 1  92 ± 1
COC(C)(C)B(C)CN >> C=C(C)B(C)CN.CO  +12 ± 1  62 ± 1
CC[C@@]1(C)[C@H](Cl)[C@H]1OC(=O)F >> CC/C(C)=C\C(Cl)OC(=O)F  -9 ± 1  46 ± 1
CC[C@@]1(C)[C@H](Cl)[C@H]1OC(=O)F >> CCC1(C)C=C1Cl.O=C(O)F  +39 ± 1  64 ± 1
CC[C@@]1(C)[C@H](Cl)[C@H]1OC(=O)F >> C/C=C(/C)C(CCl)OC(=O)F  -10 ± 1  64 ± 1
CC[C@@]1(C)[C@H](Cl)[C@H]1OC(=O)F >> CCC(C)/C(=C/Cl)OC(=O)F  -6 ± 1  70 ± 1
CC[C@@]1(C)[C@H](Cl)[C@H]1OC(=O)F >> CC/C(C)=C(/Cl)COC(=O)F  -9 ± 1  78 ± 1
CCCO/C=N/C#N >> CCCN(C#N)C=O  -11 ± 1  53 ± 1
CCCO/C=N/C#N >> C=CC.N#C/N=C/O  +17 ± 1  65 ± 1
C=C(F)C1=CC1.O=C1PCC1=S >> O=C1PC[C@@]12CC(F)=C1C[C@H]1S2  -48 ± 1  4 ± 1
C=C(F)C1=CC1.O=C1PCC1=S >> O=C1PC[C@@]12SCC(F)=C1C[C@@H]12  -47 ± 1  6 ± 1
C=C(F)C1=CC1.O=C1PCC1=S >> FC1=C2C[C@@H]2O[C@@]2(C1)PCC2=S  -27 ± 1  21 ± 1
C=C(F)C1=CC1.O=C1PCC1=S >> C=C(F)C1(C2(O)PCC2=S)C=C1  -16 ± 1  31 ± 1
C=C(F)C1=CC1.O=C1PCC1=S >> C=C(F)C1(OC2PCC2=S)C=C1  -8 ± 1  33 ± 1
FC1=CC=[PH]=N1.FCC12CP1N2 >> FCC12CP1(N1PCC=C1F)=N2  -34 ± 1  48 ± 1
FC1=CC=[PH]=N1.FCC12CP1N2 >> FC1=C[C@@H]([C@@H](F)[C@]23CP2N3)PN1  -10 ± 1  69 ± 1
O=C1SCC(O)N=C1Cl >> N=C(Cl)C(=O)SCC=O  +10 ± 1  47 ± 1
O=C1SCC(O)N=C1Cl >> OC1CSC(Cl)=N1.[C-]#[O+]  +3 ± 1  58 ± 1
O=C1SCC(O)N=C1Cl >> C=S.O=C=C(Cl)/N=C/O  +53 ± 1  63 ± 1
O=C1SCC(O)N=C1Cl >> [O-]C1=C(Cl)NC(O)C=[S+]1  +41 ± 2  65 ± 1
O=C1SCC(O)N=C1Cl >> O=C1SCC1(Cl)/N=C/O  0 ± 1  66 ± 2
O=C1SCC(O)N=C1Cl >> OC1=NC(Cl)=C(O)SC1  0 ± 1  77 ± 2
O=C1SCC(O)N=C1Cl >> CSC(=O)/C(Cl)=N\C=O  +5 ± 1  92 ± 1
NC(O)(CCCl)C1=CCN1 >> C=CC(=N)C(N)(O)CCCl  -21 ± 1  30 ± 1
NC(O)(CCCl)C1=CCN1 >> N.O=C(CCCl)C1=CCN1  +9 ± 1  39 ± 1
NC(O)(CCCl)C1=CCN1 >> N[C@@]1(CCCl)O[C@]12CCN2  +1 ± 1  54 ± 1
NC(O)(CCCl)C1=CCN1 >> N=C(CCCl)C1=CCN1.O  +10 ± 1  55 ± 1
NC(O)(CCCl)C1=CCN1 >> CCCl.NC(=O)C1=CCN1  -2 ± 1  71 ± 1
C=C(C)C(C)OC >> C=O.CC=C(C)C  +11 ± 1  49 ± 1
C=C(C)C(C)OC >> C=CC(=C)C.CO  +16 ± 1  68 ± 1
C=C(C)C(C)OC >> C/C=C(\C)COC  +2 ± 1  68 ± 1
C=C(C)C(C)OC >> C/C=C(/C)COC  +3 ± 1  71 ± 1
C#CC(Cl)/C(CC)=N\C >> C#C/C=C(\CC)N=C.Cl  +8 ± 1  46 ± 1
C#CC(Cl)/C(CC)=N\C >> C#C/C=C(/CC)N=C.Cl  +9 ± 1  52 ± 1
C#CC(Cl)/C(CC)=N\C >> C=C=CCl.CC=C=NC  +29 ± 1  67 ± 1
C=C1CC[C@@]2(Cl)C[C@@]12O >> C=C1CCC(=C)C1(O)Cl  -7 ± 1  39 ± 2
C=C1CC[C@@]2(Cl)C[C@@]12O >> OC1=C2CCC(Cl)(C1)C2  +47 ± 2  72 ± 2
C=C1CC[C@@]2(Cl)C[C@@]12O >> C=C1CCC(Cl)CC1=O  -24 ± 1  73 ± 1
C=C1CC[C@@]2(Cl)C[C@@]12O >> C=C1CCC2(Cl)C=C12.O  +53 ± 1  79 ± 1
C=C1CC[C@@]2(Cl)C[C@@]12O >> C=CCCC1(Cl)CC1=O  +25 ± 1  95 ± 1